Easiest reactions found, calculated (gas phase, electronic energies; reactants and products apart; closed-shell steps only; machine-learned potential)

Reactions of CCN(C)C=C=O

| product | barrier (kcal/mol) | reaction energy (kcal/mol) | kind |
|---|---|---|---|
| C=[N+](/C=C/[O-])CC | 32.5 ± 0.5 | 8.1 ± 0.5 | [1,4] hydrogen shift |
| C/N=C\C=O.C=C | 57.8 ± 0.6 | 16.0 ± 0.5 | loss of ethylene |
| C#CO.C/C=N\C | 64.3 ± 0.5 | 40.0 ± 0.5 |  |
| C#CO.C=NCC | 64.9 ± 0.5 | 40.5 ± 0.5 |  |
| CN1C=C(O)CC1 | 72.3 ± 0.5 | -15.0 ± 0.5 |  |


Reactions of C=CC12OCN1O2

| product | barrier (kcal/mol) | reaction energy (kcal/mol) | kind |
|---|---|---|---|
| C=CC(=O)ON=C | 20.6 ± 0.5 | -38.8 ± 0.5 |  |
| C=CC(=O)NC=O | 35.4 ± 0.5 | -84.0 ± 0.5 |  |
| C=CC(=O)N1CO1 | 43.5 ± 2.1 | -16.2 ± 0.5 |  |


Reactions of C/C(=N/N)N(C)N

| product | barrier (kcal/mol) | reaction energy (kcal/mol) | kind |
|---|---|---|---|
| C/N=C(\C)N=N.N | 42.0 ± 2.1 | -1.1 ± 0.5 | loss of ammonia |
| C=C(NN)N(C)N | 62.0 ± 0.5 | 11.8 ± 0.5 | [1,3] hydrogen shift |


Reactions of CC1=CCCC[C@@H]1[C@@H](C)N

| product | barrier (kcal/mol) | reaction energy (kcal/mol) | kind |
|---|---|---|---|
| C=CC1CCCC=C1C.N | 74.5 ± 0.7 | 15.5 ± 0.7 | loss of ammonia |
| C.CC1=CCCCC1C=N | 85.9 ± 2.1 | 14.5 ± 0.7 | loss of methane |
| CC1=CCCCC1.CC=N | 100.7 ± 0.7 | 17.0 ± 0.7 |  |
| CC/C=C\C(C)=C/C(C)N | 127.6 ± 0.7 | 20.6 ± 0.7 |  |


Reactions of NN([SiH3])C(O)Br

| product | barrier (kcal/mol) | reaction energy (kcal/mol) | kind |
|---|---|---|---|
| Br.NN([SiH3])C=O | 9.5 ± 0.4 | 0.7 ± 0.5 | loss of hydrogen bromide |
| NNC=O.[SiH3]Br | 44.1 ± 0.5 | -11.7 ± 0.4 |  |
| N/N=C\Br.O[SiH3] | 47.0 ± 0.4 | -1.7 ± 0.4 |  |


Reactions of C#CNCN=S.C[C@@H](N)[C@@H](C)O

| product | barrier (kcal/mol) | reaction energy (kcal/mol) | kind |
|---|---|---|---|
| C[C@@H](N)[C@H](O)CC[C]NCN=S | 63.5 ± 2.2 | -3.0 ± 2.2 | addition |